Computed reactions and their energies (gas phase, electronic energies; reactants and products apart; closed-shell steps only; ±0.8 kcal/mol)

{"reactant": "C#CP(N)C1(C)CC=C1NS", "reactions_kcal_mol": [{"product": "CC1=C(NS)C(C=C=PN)C1", "reaction_energy": 1, "type": "[3,3] sigmatropic shift"}, {"product": "C#CP(N)/C(C)=C(\\C=C)NS", "reaction_energy": -1, "type": "ring opening"}, {"product": "C#CP=N.CC1=C(NS)CC1", "reaction_energy": 34}, {"product": "C=C1CC=C1NS.C=C=PN", "reaction_energy": 30}, {"product": "C=C1[C@H]2C[C@](C)(/C2=N/S)P1N", "reaction_energy": -30}]}

* * *

{"reactant": "CSNCN1CNCOC1", "reactions_kcal_mol": [{"product": "C=S.NCN1CNCOC1", "reaction_energy": 19}, {"product": "C=NCOCNCNSC", "reaction_energy": 16}, {"product": "C=NCN(CO)CNSC", "reaction_energy": 10}, {"product": "C=N.CSN1CNCOC1", "reaction_energy": 19}, {"product": "C1=NCOCN1.CNSC", "reaction_energy": 12}]}

* * *

{"reactant": "CP(C)CC(=O)SCS(C)(=O)=O", "reactions_kcal_mol": [{"product": "C=C(O)SCS(C)(=O)=O.C=PC", "reaction_energy": 48}, {"product": "CP(C)CC1(O)OS(C)(=O)=CS1", "reaction_energy": 52}, {"product": "CP(C)CC(=O)SC=S(C)(=O)O", "reaction_energy": 35, "type": "[1,3] hydrogen shift"}, {"product": "C=S1(=O)CSC(O)(CP(C)C)O1", "reaction_energy": 53}, {"product": "C=S(=O)(O)CSC(=O)CP(C)C", "reaction_energy": 50, "type": "[1,3] hydrogen shift"}, {"product": "CP(C)C=C=O.CS(=O)(=O)CS", "reaction_energy": 30}, {"product": "C=S(C)(=O)OSC(=O)CP(C)C", "reaction_energy": 62, "type": "[1,3] shift of a group"}]}

* * *

{"reactant": "C#[N+][O-].Cc1ccc[nH]1", "reactions_kcal_mol": [{"product": "Cc1ccc(/C=N\\O)[nH]1", "reaction_energy": -42, "type": "addition"}, {"product": "CC1=C[C@H]2C=NO[C@H]2N1", "reaction_energy": -28, "type": "[3+2] cycloaddition"}, {"product": "Cc1cccn1/C=N\\O", "reaction_energy": -31, "type": "addition"}, {"product": "O/N=C\\Cc1ccc[nH]1", "reaction_energy": -35, "type": "addition"}]}

* * *

{"reactant": "C=CC=C.ClCc1ccc[nH]1", "reactions_kcal_mol": [{"product": "C=CCCC1C=CN/C1=C\\Cl", "reaction_energy": -1, "type": "addition"}, {"product": "C=CCCC1C=CN/C1=C/Cl", "reaction_energy": 1, "type": "addition"}, {"product": "C=CCCC1C=NC(CCl)=C1", "reaction_energy": -4, "type": "addition"}, {"product": "C=C=CCC1CC=C(CCl)N1", "reaction_energy": 12, "type": "addition"}, {"product": "C=C=CC[C@H]1C=CN[C@@H]1CCl", "reaction_energy": 13, "type": "addition"}, {"product": "C/C=C/Cn1cccc1CCl", "reaction_energy": -20, "type": "addition"}]}

* * *

{"reactant": "F.NC(=O)c1ccc[nH]1", "reactions_kcal_mol": [{"product": "F.N=C([O-])C1=[NH+]C=CC1", "reaction_energy": 49}, {"product": "NC(O)(F)c1ccc[nH]1", "reaction_energy": 7, "type": "addition"}, {"product": "NC(=O)C1=CCC(F)N1", "reaction_energy": 8, "type": "addition"}, {"product": "NC(=O)C1=CC(F)CN1", "reaction_energy": 15, "type": "addition"}, {"product": "NC(=O)[C@H]1NC=C[C@@H]1F", "reaction_energy": 15, "type": "addition"}]}